Lowest calculated barriers found (electronic energies, gas phase; products apart; machine-learned potential, ±0.6 kcal/mol)

Reactions of CCC1C[S+]1C(C)=O
- CCC1COC(C)=[S+]1: barrier 30.7 kcal/mol   energy change -15.9 kcal/mol  ([1,3] shift of a group)
- C=C(CC)/[S+]=C(/C)O: barrier 36.5 kcal/mol   energy change -1.1 kcal/mol

---

Reactions of C[C@H]1SC[C@H](O)[C@]1(F)Cl
- CC1=C(F)C(O)CS1.Cl: barrier 50.8 kcal/mol   energy change 19.2 kcal/mol  (loss of hydrogen chloride)
- C[C@H]1SCC(=O)[C@@H]1F.Cl: barrier 60.7 kcal/mol   energy change 10.2 kcal/mol  (loss of hydrogen chloride)
- C[C@H]1SC=C[C@]1(F)Cl.O: barrier 75.4 kcal/mol   energy change 12.5 kcal/mol  (loss of water)
- C=C[C@@](F)(Cl)[C@@H](O)CS: barrier 76.0 kcal/mol   energy change 21.0 kcal/mol
- C[C@]1(F)SC[C@H](O)[C@H]1Cl: barrier 82.6 kcal/mol   energy change -1.2 kcal/mol
- CS[C@H](C)[C@@](F)(Cl)C=O: barrier 97.2 kcal/mol   energy change 15.2 kcal/mol
- O[C@H]1CSCC[C@@]1(F)Cl: barrier 101.3 kcal/mol   energy change -2.9 kcal/mol